[1,5] shift of a group, calculated reaction energy and barrier (gas phase, electronic energies; closed-shell steps only)

(reaction energy, barrier; kcal/mol)
O=C=C(Cl)/N=C1\CN1>>N=C1CC(=O)C(Cl)=N1  -61 ± 1  30 ± 1
C=C=C=NC(C)(Cl)SCC>>CCS/C(C)=N\C#CCCl  -13 ± 1  39 ± 1
CC1(CO)C=CN=N1>>CC1C=NN=C1CO  -5 ± 1  40 ± 1
CC(S)C#CN=C1CC1>>C=C1CC(C(C)S)=C=N1  4 ± 2  46 ± 2
O=C1N=C(O)C2OC2=N1>>O=C1N=C2N=C(O)C1O2  26 ± 1  47 ± 1
C/C=C/N=C=C(F)CC>>CCC#C/N=C\C(C)F  1 ± 1  71 ± 1